Isomers by computed energy, eV (electronic energies, gas phase; best shapes found)

CC(=O)NNCO < CC1(O)NNCO1 < C=C(O)NNCO
0.00, 0.30 ± 0.02, 1.01 ± 0.02

COC(=O)C1(C(C)=O)CC1 < COC1=C(C(C)=O)CCO1 < C=C(O)C1=C(OC)OCC1
0.00, 0.36 ± 0.02, 0.98 ± 0.02

C=C[Si](O)(O)NSC < C=C[SiH](O)N(O)SC < C=C[SiH](O)O/N=[SH]\C < CSN(O)[Si@H]1O[C@H]1C
0.00, 3.68 ± 0.02, 4.60 ± 0.02, 4.98 ± 0.02

N=CC(N)O < NC/C=N/O < N/C=C/NO
0.00, 1.25 ± 0.02, 1.73 ± 0.02

O=CCCC(=O)c1ccc(Cl)cc1 < OC1CC=C(c2ccc(Cl)cc2)O1 < O=CC/C=C(\O)c1ccc(Cl)cc1 < O=C1CC=COC12C=CC(Cl)=CC2 < O=C1CCC(=O)C2C=C1CC=C2Cl < ClC1=C[C@H]2O[C@H]3CCC(=C2C=C1)O3
0.00, 0.18 ± 0.04, 0.41 ± 0.04, 1.47 ± 0.04, 2.00 ± 0.04, 2.38 ± 0.04

O=CCCC(=O)CCO < OCCC1=CCC(O)O1 < OCCC1(O)CC=CO1 < OC/C=C1\CCC(O)O1 < OC/C=C1/CCC(O)O1 < O=C(C/C=C\O)CCO < O=C(C/C=C/O)CCO < O=CCC/C(O)=C/CO < O=CC/C=C(\O)CCO
0.00, 0.30 ± 0.02, 0.35 ± 0.02, 0.39 ± 0.02, 0.40 ± 0.02, 0.46 ± 0.02, 0.53 ± 0.02, 0.56 ± 0.02, 0.58 ± 0.02

C/C=C1\N=CSCC1C < C=CC1=NCSCC1C < C=C/C(N=C)=C(\C)CS < C=N/C(=C\C)C(C)C=S < C=C[C@H](N=C)[C@@H](C)C=S ≈ C=C[C@H](N=C)[C@H](C)C=S
0.00, 0.38 ± 0.03, 1.22 ± 0.03, 1.25 ± 0.03, 1.43 ± 0.03, 1.43 ± 0.03

O=C1CCC(C(F)(F)F)O1 < OC1(C(F)(F)F)CC=CO1 < O=CCCC(=O)C(F)(F)F < OC1CC=C(C(F)(F)F)O1 < O=C(C/C=C\O)C(F)(F)F < O=C(C/C=C/O)C(F)(F)F < O=CC/C=C(/O)C(F)(F)F
0.00, 0.99 ± 0.03, 1.01 ± 0.03, 1.09 ± 0.03, 1.34 ± 0.03, 1.43 ± 0.03, 1.51 ± 0.03

C/C=C(\B(N)O)C(C)C < C=CC(B(N)O)C(C)C < CC(C)C1(B(N)O)CC1 < CC(CB(N)O)C1CC1
0.00, 0.11 ± 0.03, 0.30 ± 0.03, 0.37 ± 0.03

O=C(F)CCC(=O)Br < O=C1CCC(F)(Br)O1 < O=C(F)C/C=C(/O)Br < OC1(F)CC=C(Br)O1 < OC1(Br)CC=C(F)O1
0.00, 0.18 ± 0.02, 0.88 ± 0.02, 0.97 ± 0.02, 1.29 ± 0.02